Isomers by computed energy, kJ/mol (gas phase, electronic energies; best shapes found; ±3 kJ/mol)

CC1(C)C=CPS/C1=C\O < CC1(C)C(=S)[C@H]2O[C@@H]1CP2 < CC1(C)C=CPC(O)C1=S < CC1(C)C=CP2[C@H](O)[C@@]21S < CC(C)(/C=C\P)C(=S)C=O
0, 6, 34, 46, 121

---

C[C@H]1C=N[C@](C)(Cl)C1 < CC1=CNC(C)(Cl)C1 < C[C@H]1C=N[C@H](C)[C@@H]1Cl < C=C(Cl)CC(C)C=N < C[C@H]1[C]N[C@](C)(Cl)C1
0, 6, 14, 82, 140